Computed reactions, easiest found (gas phase, electronic energies; reactants and products apart; closed-shell steps only)

Start: CC1(O)ON1P.FCC1=CCN1
  C[C@@]1(O)ON1P[C@@H]1CN[C@H]1CF   barrier 32.0 ± 0.8 kcal/mol   ΔE -30.6 ± 0.8 kcal/mol

Start: C=C(N)/C(Cl)=C/F
  NC1=C(Cl)C(F)C1   barrier 31.7 ± 0.5 kcal/mol   ΔE -1.1 ± 0.5 kcal/mol
  C/C(N)=C(/Cl)[C]F   barrier 54.1 ± 0.5 kcal/mol   ΔE +30.4 ± 0.5 kcal/mol
  CC(=N)/C(Cl)=C/F   barrier 64.1 ± 0.5 kcal/mol   ΔE -4.7 ± 0.5 kcal/mol
  N=C1CC1(Cl)CF   barrier 69.5 ± 2.1 kcal/mol   ΔE +20.4 ± 0.5 kcal/mol
  NC1(Cl)C/C1=C/F   barrier 80.6 ± 0.6 kcal/mol   ΔE +20.6 ± 0.5 kcal/mol

Start: C[C@@H]1O[C@@](C)(Cl)[C@H]1F
  CC(=O)[C@@H](F)[C@H](C)Cl   barrier 63.2 ± 0.6 kcal/mol   ΔE -16.4 ± 0.6 kcal/mol
  C/C=C/F.CC(=O)Cl   barrier 65.0 ± 0.6 kcal/mol   ΔE +2.2 ± 0.6 kcal/mol
  C=C[C@H](F)[C@@](C)(O)Cl   barrier 65.4 ± 0.6 kcal/mol   ΔE -5.6 ± 0.6 kcal/mol
  C/C(Cl)=C/F.CC=O   barrier 66.4 ± 2.1 kcal/mol   ΔE +14.3 ± 0.6 kcal/mol
  C[C@@H](F)[C@H]1O[C@@]1(C)Cl   barrier 68.8 ± 0.6 kcal/mol   ΔE +4.7 ± 0.6 kcal/mol
  CC1=CC(C)(Cl)O1.F   barrier 77.0 ± 0.6 kcal/mol   ΔE +16.4 ± 0.6 kcal/mol

Start: CON1C=CN[C@@H](C)[C@]1(C)Cl
  C=CC(C)(Cl)N(CC=N)OC   barrier 71.8 ± 0.9 kcal/mol   ΔE +21.1 ± 0.8 kcal/mol

Start: C=C1C(N)N1CC
  C=C(CN)/N=C\C   barrier 37.1 ± 0.5 kcal/mol   ΔE -21.6 ± 0.5 kcal/mol
  C=[C-]/[N+](=C\N)CC   barrier 49.9 ± 0.5 kcal/mol   ΔE +18.5 ± 0.5 kcal/mol
  C=C.CC1=NC1N   barrier 52.6 ± 0.5 kcal/mol   ΔE +14.9 ± 0.5 kcal/mol

Start: CC#CSC(C)CO
  C=CCO.CC=C=S   barrier 44.4 ± 0.6 kcal/mol   ΔE +17.8 ± 0.6 kcal/mol
  C/C=C/O.CC=C=S   barrier 45.9 ± 0.6 kcal/mol   ΔE +12.3 ± 0.6 kcal/mol
  C/C=C\O.CC=C=S   barrier 47.4 ± 0.6 kcal/mol   ΔE +12.1 ± 0.6 kcal/mol
  C/C=C1/OCC(C)S1   barrier 61.9 ± 0.6 kcal/mol   ΔE -24.7 ± 0.6 kcal/mol
  C[C@@H]1CO[C@@H](C)[C]S1   barrier 64.6 ± 0.6 kcal/mol   ΔE +18.7 ± 0.6 kcal/mol
  C[C@@H]1[C]S[C@H](C)CO1   barrier 65.0 ± 0.6 kcal/mol   ΔE +19.0 ± 0.6 kcal/mol
  C=C(C)SC#CC.O   barrier 73.8 ± 0.6 kcal/mol   ΔE +13.1 ± 0.6 kcal/mol